Retro-[2+2] cycloaddition, calculated (gas phase, electronic energies; products apart; closed-shell steps only; machine-learned potential)

barrier, reaction energy in kJ/mol
CC1ON(C=O)S1 | CC=O.O=CN=S | 128 ± 2 | -41 ± 9
CC(=O)[C@@H]1[C@@H](S)ON1C | C/N=C/C(C)=O.O=CS | 147 ± 9 | -149 ± 3
C[C@@H]1O[C@H](S)N1C | C/C=N/C.O=CS | 177 ± 2 | -13 ± 2
C=N[C@@H]1C[C@](CC)(SCO)O1 | C=CN=C.CCC(=O)SCO | 183 ± 3 | 3 ± 3
C[C@@H]1C(=O)C(C)(C)[C@H]1C | CC=C(C)C.CC=C=O | 212 ± 2 | 119 ± 2
C=C=C1[C@@](C)(S)N[C@@]1(N)C=C | C=C=C=C(N)C=C.CC(=N)S | 219 ± 3 | 45 ± 3
COC1CSC1=O | C=COC.O=C=S | 222 ± 2 | -12 ± 2
C=C1CC(N)O1 | C=C=C.NC=O | 225 ± 2 | 46 ± 2
C[C@@H]1OC[C@H]2C[C@@H](PC=N)N21 | C=CPC=N.CC1N=CCO1 | 232 ± 9 | 41 ± 3
S=C1C=C(CS)S1 | C#CCS.S=C=S | 245 ± 9 | 47 ± 2